Calculated reaction energies (gas phase, no zero-point energy; reactants and products apart; closed-shell steps only)

reactant: FC(=S)[C@]1(N=S)C[C@H](Cl)O1
product: O=C(Cl)C/C(=N\S)C(F)=S
reaction energy: -45.6 ± 2.1 kcal/mol

reactant: FC(=S)[C@]1(N=S)C[C@H](Cl)O1
product: FC(=S)C1=NSCC(Cl)O1
reaction energy: -43.1 ± 2.1 kcal/mol

reactant: CN/C(S)=C(/C)C#CO
product: C[NH2+]/C([S-])=C(/C)C#CO
reaction energy: +10.0 ± 0.6 kcal/mol

reactant: CN/C(S)=C(/C)C#CO
product: C/N=C(\S)C(C)=C=CO
reaction energy: -15.4 ± 0.6 kcal/mol

reactant: CN/C(S)=C(/C)C#CO
product: CNC(=S)C(C)C#CO
reaction energy: -15.9 ± 0.6 kcal/mol

reactant: CN/C(S)=C(/C)C#CO
product: C/[NH+]=C(/S)C(C)=C=C[O-]
reaction energy: +15.5 ± 0.6 kcal/mol

reactant: CCSC(F)NNP
product: CCS/C=N\NP.F
reaction energy: +3.0 ± 0.6 kcal/mol

reactant: CCSC(F)NNP
product: CCS/C=N/NP.F
reaction energy: +5.5 ± 0.6 kcal/mol

reactant: CCSC(F)NNP
product: CCSC(F)[NH2+]N[PH-]
reaction energy: +52.8 ± 0.6 kcal/mol

reactant: CCSC(F)NNP
product: CCS.F/C=N\NP
reaction energy: +12.8 ± 0.6 kcal/mol

reactant: CCSC(F)NNP
product: CCS[C-](F)N[NH2+]P
reaction energy: +70.0 ± 0.6 kcal/mol

reactant: C#C/C=C/C(O)CC
product: C=C=C[C@H]1O[C@@H]1CC
reaction energy: +10.1 ± 0.3 kcal/mol

reactant: C#C/C=C/C(O)CC
product: C=C=C[C@H]1[C@@H](C)[C@@H]1O
reaction energy: +9.3 ± 0.3 kcal/mol

reactant: C#C/C=C/C(O)CC
product: C#CC=C.CCC=O
reaction energy: +15.3 ± 0.3 kcal/mol

reactant: C#C/C=C/C(O)CC
product: C#C/C=C/C=O.CC
reaction energy: +11.9 ± 0.3 kcal/mol

reactant: C#CCC(=C)O.CN1C=CC1=N
product: C=C(O)CC1=CC2C=C(N1)N2C
reaction energy: +5.8 ± 0.9 kcal/mol

reactant: C#CCC(=C)O.CN1C=CC1=N
product: C=C(O)CC1=CNC2=CC1N2C
reaction energy: +7.4 ± 0.8 kcal/mol

reactant: C=CN(C)[Si@H](N=C)[C@](C)(N)F
product: C=CN(C)[Si@@H]1NCN[C@]1(C)F
reaction energy: -10.5 ± 0.8 kcal/mol

reactant: C=CN(C)[Si@H](N=C)[C@](C)(N)F
product: C=CN(C)/[SiH]=N\C.CC(=N)F
reaction energy: +32.7 ± 0.8 kcal/mol

reactant: C=CN(C)[Si@H](N=C)[C@](C)(N)F
product: C=N[Si@H]1N(C)CCN[C@]1(C)F
reaction energy: -5.0 ± 0.8 kcal/mol